Lowest calculated barriers found (electronic energies, gas phase; products apart; closed-shell steps only; from a machine-learned potential)

product, barrier, reaction energy (kcal/mol)

Start: C=C1N=C(C)CC1(C)S
CC1=N[C@]2(C)S[C@]2(C)C1	43.5 ± 0.7	-4.6 ± 0.6
C[C@H]1C[C@]2(C)SCC2=N1	55.5 ± 2.1	10.6 ± 0.6
C=C1CC(C)=NC1=C.S	59.1 ± 2.1	19.9 ± 0.6  (loss of hydrogen sulfide)
C=C(N=C(C)C)C(C)=S	79.6 ± 0.6	15.8 ± 0.6
Start: C#C/N=C(\C)C(C)(C)S
C#CNC1(C)SC1(C)C	29.8 ± 0.6	4.5 ± 0.6
C=C=NC1(C)SC1(C)C	44.5 ± 0.6	-11.1 ± 0.6
C=C=NC(=C)C(C)(C)S	51.4 ± 0.6	-5.2 ± 0.6  ([1,5] hydrogen shift)
C#C/N=C(\C)C(=C)C.S	61.9 ± 0.7	18.2 ± 0.6  (loss of hydrogen sulfide)
Start: N[C@@]12C[C@@H](C1)OC2=O
C=COC(=O)C(=C)N	55.3 ± 2.1	1.6 ± 0.6
N=C1CC(O[C]O)C1	79.3 ± 0.6	48.0 ± 0.6
CC1CC(=N)C(=O)O1	84.6 ± 0.6	-19.0 ± 0.6